Computed reactions, easiest found (gas phase, no zero-point energy; products apart; machine-learned potential, ±0.7 kcal/mol)

From CC(O)OCOC(=S)N=C=O

| product | barrier (kcal/mol) | reaction energy (kcal/mol) |
|---|---|---|
| CC(O)OC=O.O=CN=C=S | 42.6 | -2.9 |
| CC=O.O=C=NC(=S)OCO | 49.6 | 10.8 |
| C.O=C=NC(=S)OCOC=O | 84.0 | 0.2 |

* * *

From CC1=CCOCC1(Cl)Cl

| product | barrier (kcal/mol) | reaction energy (kcal/mol) |
|---|---|---|
| CC1=C(Cl)COC=C1.Cl | 45.2 | 11.8 |
| C=CC(C)=C(Cl)Cl.C=O | 59.2 | 31.6 |
| C=CC(C)C(Cl)(Cl)C=O | 76.1 | 7.6 |